Computed activation energies (gas phase, electronic energies; relative to separate molecules; closed-shell steps only)

{"reactant": "CC(N)(O)C[SiH3]", "reactions_kcal_mol": [{"product": "C=C(C)N.O[SiH3]", "barrier": 28.9, "error": 0.4}, {"product": "CC(=O)C[SiH3].N", "barrier": 40.7, "error": 0.4, "type": "loss of ammonia"}, {"product": "C=C(C)O.N[SiH3]", "barrier": 47.3, "error": 0.4}, {"product": "C/C(N)=C\\[SiH3].O", "barrier": 54.1, "error": 0.4, "type": "loss of water"}, {"product": "CC(=N)C[SiH3].O", "barrier": 55.4, "error": 0.4, "type": "loss of water"}, {"product": "C=C(N)C[SiH3].O", "barrier": 56.0, "error": 0.4, "type": "loss of water"}, {"product": "CC(N)=O.C[SiH3]", "barrier": 69.0, "error": 0.4}]}

{"reactant": "CPCl.N=C(C=O)CCl", "reactions_kcal_mol": [{"product": "CP(Cl)[NH2+]/C(=C\\[O-])CCl", "barrier": 29.9, "error": 0.6, "type": "addition"}, {"product": "CP(Cl)OCC(=N)CCl", "barrier": 36.0, "error": 0.6, "type": "addition"}]}

{"reactant": "FC1=COC2NSN1O2", "reactions_kcal_mol": [{"product": "O=CNS/N=C(/F)C=O", "barrier": 14.2, "error": 0.7}]}

{"reactant": "C=NCC(CC)N(C)C", "reactions_kcal_mol": [{"product": "[C-]#[N+]CC(CC)N(C)C.[H][H]", "barrier": 87.4, "error": 0.6, "type": "loss of hydrogen"}, {"product": "CN1CCC(N(C)C)C1", "barrier": 114.0, "error": 2.1}]}

{"reactant": "C#CC(F)=S.CC(=O)OP", "reactions_kcal_mol": [{"product": "C=C=C(F)[S-].CC(=O)[O+]=P", "barrier": 26.7, "error": 2.2, "type": "hydrogen transfer between molecules"}, {"product": "C=C=C(F)SPOC(C)=O", "barrier": 28.4, "error": 2.1, "type": "addition"}, {"product": "C=C(POC(C)=O)C(F)=S", "barrier": 29.9, "error": 0.7, "type": "addition"}, {"product": "O=C(CC=C=C(F)S)OP", "barrier": 61.3, "error": 0.7, "type": "addition"}]}

{"reactant": "CC1(S)CC1.OC1=NNC1=S", "reactions_kcal_mol": [{"product": "CC1(S)CC1.OC1=NN=C1S", "barrier": 44.5, "error": 0.8, "type": "hydrogen shift, carried by another molecule"}]}